Calculated reactions, lowest barriers found (gas phase, electronic energies; relative to the pair in contact; products in contact; ±3 kJ/mol)

{"reactant": "COC(=O)/C=C/S(C)=O.C[O-]", "reactions_kj_mol": [{"product": "CO.CO/C([O-])=C\\C#S(C)=O", "barrier": 5, "reaction_energy": -24, "type": "hydrogen transfer between molecules"}, {"product": "C=S(=O)=C/C=C(/[O-])OC.CO", "barrier": 15, "reaction_energy": -7, "type": "hydrogen transfer between molecules"}]}